Loss of ammonia, calculated barrier and reaction energy (gas phase, electronic energies; products apart; closed-shell steps only; machine-learned potential, ±0.03 eV)

(barrier, reaction energy; eV)
C=C(C)CC(N)NN → C=C(C)C/C=N\N.N: 2.54, 0.29
C/C(CCF)=C(\F)CON → C/C(CCF)=C(\F)C=O.N: 2.95, -1.51
CN(C#N)CNN → CN(C#N)C=N.N: 3.08, -0.82
C/C=C(\Br)OCC(C)CN → C=C(C)CO/C(Br)=C/C.N: 3.17, 0.60
CCC(N)/C(C)=C/[SiH3] → C/C=C/C(C)=C/[SiH3].N: 3.37, 0.44
C[C@@](N)(O)[C@@H]1C=NCC1 → C=C(O)C1C=NCC1.N: 3.38, 0.84